Calculated relative energies of isomers, kJ/mol (electronic energies, gas phase; best shapes found; ±2 kJ/mol)

| isomer | energy |
|---|---|
| NC1=CNCC1F | 0 |
| N=C=CNCCF | 116 |
| C=[NH+][CH-]/C(N)=C/F | 168 |